Lowest calculated barriers found (electronic energies, gas phase; products apart; closed-shell steps only)

CN1CSCCC1N

| product | barrier (kJ/mol) | reaction energy (kJ/mol) | kind |
|---|---|---|---|
| CNCSCCC=N | 233 ± 2 | 66 ± 2 |  |
| C=CC(N)N(C)CS | 327 ± 9 | 95 ± 2 |  |
| CCC(N)N(C)C=S | 348 ± 9 | -13 ± 2 |  |
| CN1CSCC1CN | 437 ± 3 | 15 ± 2 |  |

O=[N+]([O-])C1COO1

| product | barrier (kJ/mol) | reaction energy (kJ/mol) | kind |
|---|---|---|---|
| C=O.O=C[N+](=O)[O-] | 100 ± 9 | -220 ± 2 | retro-[2+2] cycloaddition |
| O=NOC1COO1 | 223 ± 2 | -23 ± 2 | [1,2] shift of a group |

CCCONC(C)N

| product | barrier (kJ/mol) | reaction energy (kJ/mol) | kind |
|---|---|---|---|
| CC(=N)N.CCCO | 263 ± 2 | -128 ± 2 |  |
| CC(N)N.CCC=O | 309 ± 2 | -109 ± 2 |  |
| CCCOC(N)NC | 317 ± 2 | -118 ± 2 |  |
| C.CCCO/N=C/N | 372 ± 9 | 26 ± 2 | loss of methane |

[O-]/C(Cl)=C\F

| product | barrier (kJ/mol) | reaction energy (kJ/mol) | kind |
|---|---|---|---|
| [O-]/C(F)=C\Cl | 146 ± 2 | -29 ± 1 |  |

Cc1cccsc1=N

| product | barrier (kJ/mol) | reaction energy (kJ/mol) | kind |
|---|---|---|---|
| CC(=C=N)/C=C\C=S | 173 ± 2 | 156 ± 2 | ring opening |
| C[C@]12C=C[C@@H]3S[C@@]31N2 | 298 ± 9 | 236 ± 2 |  |
| C=C1C=CCSC1=N | 322 ± 2 | 51 ± 2 | [1,5] hydrogen shift |
| CC1=CC2C=[S+][C-]1N2 | 405 ± 9 | 359 ± 9 | ring closure (ring of 5) |
| CC1=C2NC(C=C1)S2 | 417 ± 9 | 395 ± 2 | ring closure (ring of 4) |

c1ccc(CC2COO2)cc1

| product | barrier (kJ/mol) | reaction energy (kJ/mol) | kind |
|---|---|---|---|
| C=O.O=CCc1ccccc1 | 106 ± 9 | -222 ± 2 | retro-[2+2] cycloaddition |

C=C/C(CC)=N\C(C)=C\N

| product | barrier (kJ/mol) | reaction energy (kJ/mol) | kind |
|---|---|---|---|
| CCC1=CCC(N)C(C)=N1 | 118 ± 3 | -84 ± 3 | ring closure (ring of 6) |
| CC/C=C(/CC)N=C=CN | 318 ± 3 | 63 ± 3 | [1,5] shift of a group |
| C=CC(CC)/N=C(\C)C=N | 367 ± 3 | 2 ± 3 | [1,5] hydrogen shift |
| CCC1=NC(C)(CN)C=C1 | 371 ± 9 | -85 ± 3 |  |

C=NC1CC2(F)[BH2-][N+]12N

| product | barrier (kJ/mol) | reaction energy (kJ/mol) | kind |
|---|---|---|---|
| C=NC1CC=[BH-][N+]1=N.F | 300 ± 3 | -51 ± 3 | loss of hydrogen fluoride |